Isomers by computed energy, kJ/mol (electronic energies, gas phase; best shapes found; machine-learned potential)

| isomer | energy |
|---|---|
| CN(CS(C)=O)N=O | 0 |
| CCS(=O)N(C)N=O | 3 ± 2 |
| CN([CH-][S+](C)O)N=O | 117 ± 2 |
| [CH2-][S+](O)CN(C)N=O | 122 ± 3 |

| isomer | energy |
|---|---|
| CCC(=N)C(C)(C)F | 0 |
| C=C(C)C(N)(F)CC | 8 ± 2 |
| CCC(F)N=C(C)C | 22 ± 2 |
| C/C=C(\F)C(C)(C)N | 37 ± 2 |
| CCC1(F)NC1(C)C | 66 ± 2 |
| CC/C(F)=[NH+]/[C-](C)C | 202 ± 2 |
| CC/C(F)=[NH+]\[C-](C)C | 203 ± 2 |

| isomer | energy |
|---|---|
| N#COC(=O)C1CC1 | 0 |
| O=C=NCCC#CO | 60 ± 2 |
| N#COC(O)=C1CC1 | 155 ± 2 |

| isomer | energy |
|---|---|
| CCCC(=O)CC | 0 |
| C/C=C(\O)CCC | 46 ± 1 |
| CC/C=C(\O)CC | 47 ± 1 |
| CC/C=C(/O)CC | 51 ± 1 |
| CCC1(O)CCC1 | 72 ± 1 |